Easiest reactions found, calculated (gas phase, electronic energies; reactants and products apart; closed-shell steps only)

# C=C(C(=N)P)N(C)N
→ C=C(C(N)=P)N(C)N: energy change -26 ± 2 kJ/mol   barrier 180 ± 2 kJ/mol
→ CN(N)C1(C)PC1=N: energy change 46 ± 2 kJ/mol   barrier 184 ± 2 kJ/mol
→ C=NC(=C)C(=N)P.N: energy change -33 ± 2 kJ/mol   barrier 311 ± 2 kJ/mol

---

# CC1(Cl)N=C1N
→ CC1=NC1=N.Cl: energy change 105 ± 2 kJ/mol   barrier 103 ± 2 kJ/mol
→ CC1=NC1(N)Cl: energy change 24 ± 2 kJ/mol   barrier 108 ± 2 kJ/mol
→ C=C(Cl)C(=N)N: energy change -75 ± 2 kJ/mol   barrier 231 ± 9 kJ/mol
→ CC1(Cl)NC1=N: energy change 36 ± 2 kJ/mol   barrier 323 ± 2 kJ/mol

---

# C=C1SCCS1.CSCC#N
→ CSC=C=NC1(C)SCCS1: energy change 23 ± 3 kJ/mol   barrier 149 ± 3 kJ/mol
→ CSC=C=NCC1SCCS1: energy change 35 ± 3 kJ/mol   barrier 200 ± 3 kJ/mol
→ CSCC(=N)C=C1SCCS1: energy change -54 ± 3 kJ/mol   barrier 245 ± 3 kJ/mol
→ CC[C-]1SCC[S+]1SCC#N: energy change 40 ± 3 kJ/mol   barrier 306 ± 9 kJ/mol

---

# C1CP2CN12.S=C1CCNN1
→ CCN1CP1N1CCC(=S)N1: energy change -125 ± 3 kJ/mol   barrier 213 ± 3 kJ/mol

---

# C#C[C@@]1(C)CC[C@H]1C
→ C=C=C(C)CCC=C: energy change -8 ± 1 kJ/mol   barrier 187 ± 1 kJ/mol

---

# NN=C=C1CC(O)=COC1=S
→ N#CC1(N)CC(O)=COC1=S: energy change -154 ± 3 kJ/mol   barrier 134 ± 9 kJ/mol
→ N/N=C\C1=C([S-])[O+]=CC(=O)C1: energy change 74 ± 9 kJ/mol   barrier 268 ± 3 kJ/mol
→ NN=C=C(C=S)/C=C(/O)C=O: energy change 8 ± 3 kJ/mol   barrier 320 ± 4 kJ/mol
→ CC(=C=NN)C(=S)OC=C=O: energy change 71 ± 3 kJ/mol   barrier 393 ± 3 kJ/mol

---

# C=N[C@@H](/N=N/C)[C@@H](CO)OC
→ COC(CO)C1=NCN(C)N1: energy change -74 ± 3 kJ/mol   barrier 170 ± 3 kJ/mol
→ C=N/C=N/NC.CO/C=C/O: energy change 96 ± 3 kJ/mol   barrier 222 ± 3 kJ/mol
→ C/N=C\N=N\C.CO/C=C\O: energy change 85 ± 3 kJ/mol   barrier 258 ± 3 kJ/mol
→ C=NN[C@H](N=C)[C@@H](CO)OC: energy change -7 ± 3 kJ/mol   barrier 272 ± 3 kJ/mol
→ C=NC(/N=N/C)C(=C)OC.O: energy change 37 ± 3 kJ/mol   barrier 325 ± 3 kJ/mol
→ C=N/C=N\N(C)C.O=CCO: energy change 39 ± 3 kJ/mol   barrier 328 ± 3 kJ/mol

---

# C/N=C(/O)CC(C)OC
→ CNC(=O)CC(C)OC: energy change -60 ± 3 kJ/mol   barrier 133 ± 3 kJ/mol
→ C=CC/C(O)=N\C.CO: energy change 84 ± 3 kJ/mol   barrier 289 ± 3 kJ/mol